Isomers by computed energy, kcal/mol (gas phase, no zero-point energy; best shapes found; from a machine-learned potential)

N=C(C=C=C=S)CS  0
NC1(C=C=C=S)CS1  1 ± 1
N/C(C#CC=S)=C\S  2 ± 1
NC(=C=C=C=S)CS  9 ± 1
NC(C#CC#[S+])C[S-]  50 ± 2

---

C=CO[C@@H]1CCS[C@H]1N  0
C=COCCCSC=N  14 ± 1
C=COC(C=N)CCS  17 ± 1
C=COC(CN)CC=S  19 ± 1

---

CCC(=N)SCN  0
C/C=C(/N)SCN  5 ± 1
C/C=C(\[S-])[NH2+]CN  24 ± 1

---

C/N=C1\N[C@@H](C)C(=O)[C@H]1C  0
C/N=C1\NC(C)=C(O)C1C  12 ± 1
CC/C(=N/C)NC(C)=C=O  31 ± 1
C/N=C1/[C@@H](C)[C@]2(O)[C@@H](C)N12  46 ± 1
C=N[C@@]12N[C@H](C)[C@]1(O)[C@@H]2C  60 ± 1

---

C[C@H]1SP(C)[C@@H]1F  0
CP1C[C@@H](S)[C@H]1F  17 ± 1
CP(C)C(F)C=S  17 ± 1
C/P=C(\F)C(C)S  20 ± 1

---

C=CCC1C=CCC1=O  0
C=CCC1C=CC=CO1  16 ± 1
C=CC/C=C/C=C\C=O  18 ± 1
C=C[C@@H]1C[C@@H]1/C=C\C=O  27 ± 1
C=CC[C@@H]1C=C[C@H]2O[C@@H]12  28 ± 1
C=CC[C@@H]1C=C[C@@H]1C=O  33 ± 1
C=C1CC1/C=C/CC=O  40 ± 1

---

O=C1CC=CC1C(F)F  0
FC(F)C1C=CC=CO1  18 ± 1
O=C=C/C=C\CC(F)F  18 ± 1
O=C/C=C\C=C/C(F)F  22 ± 1
O=CC/C=C\C=C(F)F  25 ± 1
O=CC(F)/C=C\C=C\F  32 ± 1
O/C=C\C=C=CC(F)F  38 ± 1

---

C[C@@H]1CC[SiH2][C@H](C)C1  0
C[C@H]1CC([SiH3])C[C@@H]1C  10 ± 1
C=C[C@@H](C)C[C@@H](C)[SiH3]  28 ± 1

---

CO/C=C\Oc1ccccc1  0
CO[C]COc1ccccc1  47 ± 1
[C]1CO[C@@H]2C=CC=C[C@H]2CO1  66 ± 1

---

S=C1CCCCNC1  0
S[C@@]12CC[C@@H]1CNC2  6 ± 1
C=C(S)CCCC=N  10 ± 1
C=CCCC(=S)CN  12 ± 1
SC12CCCCN1C2  14 ± 1
C=NCC(=S)CCC  14 ± 1
C=CCNCC(=C)S  21 ± 1